Computed reactant, transition state and product (electronic energies, gas phase; from a machine-learned potential, ±0.6 kcal/mol)

C[Si@H]1C=C[C@@H](CBr)C(=O)[Si@@H]1O → C[Si@H]1C=C[C@@H](CBr)[C@H](O)[Si]1=O

Start (Å)
C 0.107 3.224 -1.172
Si -0.535 1.483 -0.973
C 0.812 0.257 -1.401
C 1.017 -0.998 -0.961
C 0.215 -1.842 -0.003
C 1.087 -2.406 1.121
Br 2.480 -3.591 0.459
C -0.952 -1.155 0.703
O -1.957 -1.800 0.967
Si -0.972 0.704 1.158
O -2.407 0.956 1.898
H 0.423 3.396 -2.201
H 0.962 3.400 -0.519
H -0.664 3.953 -0.929
H -1.709 1.273 -1.850
H 1.565 0.611 -2.103
H 1.878 -1.533 -1.351
H -0.210 -2.692 -0.544
H 1.597 -1.620 1.671
H 0.492 -3.010 1.799
H 0.158 0.999 2.067
H -2.950 0.162 1.932

Saddle point (Å), 50.9 kcal/mol above the start
C 0.341 3.269 -0.556
Si -0.493 1.726 -1.173
C 0.704 0.330 -1.500
C 0.872 -0.923 -1.030
C 0.135 -1.710 0.024
C 1.104 -2.384 0.991
Br 2.179 -3.759 0.127
C -0.857 -0.914 0.838
O -1.526 -1.452 1.849
Si -1.799 0.547 0.313
O -2.851 0.576 1.497
H 1.037 3.638 -1.311
H 0.898 3.069 0.358
H -0.389 4.053 -0.356
H -1.272 2.010 -2.394
H 1.425 0.604 -2.271
H 1.686 -1.496 -1.465
H -0.428 -2.502 -0.478
H 1.806 -1.672 1.416
H 0.550 -2.880 1.780
H -0.215 0.062 1.198
H -2.471 -0.420 1.910

Product (Å), 17.3 kcal/mol from the start
C -0.233 3.358 -1.292
Si -0.518 1.517 -1.259
C 1.079 0.562 -1.165
C 1.266 -0.612 -0.538
C 0.232 -1.440 0.198
C 0.844 -2.724 0.730
Br 1.434 -3.873 -0.726
C -0.369 -0.651 1.386
O -1.169 -1.505 2.198
Si -1.466 0.731 0.722
O -2.778 0.970 1.463
H 0.310 3.636 -2.197
H 0.352 3.681 -0.431
H -1.179 3.895 -1.286
H -1.357 1.095 -2.401
H 1.958 0.997 -1.632
H 2.264 -1.041 -0.544
H -0.573 -1.721 -0.489
H 1.725 -2.523 1.334
H 0.125 -3.298 1.300
H 0.468 -0.255 1.975
H -1.979 -1.027 2.421

Changing bonds at start, saddle and product (Å; atoms numbered as listed): Si10–H21 1.48, 1.88, 2.51; O11–H22 0.96, 1.14, 2.36; C8–H21 2.78, 1.22, 1.10; O9–H22 2.40, 1.40, 0.97


NNC(N)C(O)=S → NNC(N)C(=O)S ([1,3] hydrogen shift)

Start (Å)
N -0.013 -1.961 0.906
N 0.516 -0.995 -0.008
C -0.328 0.190 0.038
N -1.608 -0.133 -0.532
C 0.350 1.316 -0.714
O 1.646 1.390 -0.373
S -0.361 2.364 -1.724
H 0.435 -1.887 1.812
H 0.190 -2.875 0.529
H 1.461 -0.737 0.247
H -0.401 0.560 1.079
H -2.198 0.687 -0.563
H -2.044 -0.833 0.055
H 2.017 2.143 -0.851

Saddle point (Å), 28.6 kcal/mol above the start
N -0.059 -1.974 0.979
N 0.503 -1.040 0.057
C -0.290 0.176 0.076
N -1.564 -0.082 -0.552
C 0.486 1.240 -0.650
O 1.721 1.413 -0.395
S -0.066 2.365 -1.773
H 0.365 -1.885 1.896
H 0.137 -2.901 0.629
H 1.459 -0.806 0.296
H -0.390 0.557 1.110
H -2.203 0.683 -0.377
H -1.952 -0.909 -0.114
H 1.511 2.392 -1.281

Product (Å), -8.0 kcal/mol from the start
N -0.332 -1.716 1.428
N 0.377 -1.081 0.362
C -0.223 0.215 0.096
N -1.477 0.154 -0.601
C 0.799 1.036 -0.689
O 1.983 0.955 -0.481
S 0.070 2.132 -1.877
H 0.100 -1.510 2.323
H -0.278 -2.713 1.281
H 1.357 -0.947 0.584
H -0.397 0.780 1.023
H -2.189 -0.194 0.027
H -1.400 -0.511 -1.362
H 1.270 2.628 -2.213

Changing bonds at start, saddle and product (Å; atoms numbered as listed): O6–H14 0.97, 1.34, 2.51; S7–H14 2.54, 1.65, 1.34